Isomers, calculated energies in kJ/mol (gas phase, no zero-point energy; best shapes found; ±3 kJ/mol)

CCC(=O)OC(C)F < C/C=C(/O)OC(C)F < CC(F)OC1(O)CC1
0, 108, 148

C=C(C)C/C(C=S)=C/N < C=C(C)C/C(C=N)=C\S < C[C@H]1CS[C@@H]2NC=C2C1 < C=C(C)CC(C=N)C=S < CC1(C)CC2=CNC2S1 < C=C(C)C[C@]12CN[C@H]1S2 < C=C(C)CC1=CNC1S
0, 42, 56, 60, 76, 101, 120

CC1(C)C(=O)CCC1C#N < C[C@]12C[C@@]1(O)CC[C@@H]2C#N < CC[C@H](C#N)[C@@]1(C)CC1=O < C=C1C[C-]([OH2+])CCC1C#N
0, 88, 183, 421

C=CC(=S)C#CC#N < C=C(C#CC#N)C=S < N#CC#CC1CC1=S < N#CC#C[C@]12C[C@H]1S2
0, 1, 82, 107